Computed activation energies (electronic energies, gas phase; relative to separate molecules; from a machine-learned potential)

Start: C=C(F)C#N.C=C/C=C/F

| product | barrier (kcal/mol) |
|---|---|
| C=C(F)C1=NC(F)C=CC1 | 24.9 ± 0.7 |
| C=C(F)C(F)/C=C/CC#N | 84.9 ± 2.1 |

Start: C=C=C(C=C)C(C)C=O

| product | barrier (kcal/mol) |
|---|---|
| C=C1CC=C1C(C)C=O | 37.3 ± 0.4 |
| C=CC(C=C)=CC.[C-]#[O+] | 42.1 ± 0.4 |
| C#C[C@]1(C=C)[C@H](C)[C@@H]1O | 45.5 ± 0.4 |
| C#C/C(=C\C)C(C)C=O | 49.4 ± 0.4 |
| C=CC#CCO/C=C\C | 52.5 ± 0.4 |
| C=C1C2=CCO[C@@H]1[C@H]2C | 66.0 ± 0.4 |

Start: N/C=C/C=N/O

| product | barrier (kcal/mol) |
|---|---|
| NC1C=CN1O | 35.9 ± 0.4 |
| N#C/C=C/N.O | 60.6 ± 0.5 |
| N=CC/C=N/O | 67.1 ± 0.4 |
| NC=C=CNO | 75.3 ± 0.4 |
| N=C/C=C\NO | 78.5 ± 0.4 |